Computed reactions, easiest found (electronic energies, gas phase; products apart; closed-shell steps only)

{"reactant": "C/C=C(/C)SNC(C)=N", "reactions_kcal_mol": [{"product": "CC(=N)NC(C)C(C)=S", "barrier": 31.9, "reaction_energy": -10.8, "error": 0.6, "type": "[3,3] sigmatropic shift"}, {"product": "C.C/C=C(/C)SN=C=N", "barrier": 95.7, "reaction_energy": 23.1, "error": 0.6, "type": "loss of methane"}]}

---

{"reactant": "ClCCC1=C(Cl)CCN1", "reactions_kcal_mol": [{"product": "C=CC1=C(Cl)CCN1.Cl", "barrier": 58.6, "reaction_energy": 16.6, "error": 0.6, "type": "loss of hydrogen chloride"}, {"product": "ClCCC1=[NH+][CH-]CC1Cl", "barrier": 60.3, "reaction_energy": 27.4, "error": 0.6, "type": "hydrogen shift"}, {"product": "C=[NH+][C-](CCCl)C(=C)Cl", "barrier": 73.2, "reaction_energy": 36.9, "error": 2.1, "type": "ring opening"}, {"product": "ClCCC1(Cl)C=CCN1", "barrier": 84.8, "reaction_energy": -1.0, "error": 2.1}]}

---

{"reactant": "COCC(=C=S)N(C)O", "reactions_kcal_mol": [{"product": "C=NO.COCC#CS", "barrier": 46.6, "reaction_energy": 19.7, "error": 0.6}, {"product": "C=NC(=C=S)COC.O", "barrier": 48.5, "reaction_energy": -25.5, "error": 2.1, "type": "loss of water"}, {"product": "COCC1=C(S)ON1C", "barrier": 51.5, "reaction_energy": 0.9, "error": 0.7}, {"product": "COC/C(=N\\O)C(C)=S", "barrier": 62.0, "reaction_energy": -27.2, "error": 0.7, "type": "[1,3] shift of a group"}]}

---

{"reactant": "C=C1[C@@H](C)[C@@H]1O", "reactions_kcal_mol": [{"product": "C/C=C(/C)C=O", "barrier": 32.8, "reaction_energy": -34.5, "error": 2.0}, {"product": "C/C=C1\\CC1O", "barrier": 34.7, "reaction_energy": -1.1, "error": 2.0, "type": "[1,3] shift of a group"}, {"product": "C=CC(=C)CO", "barrier": 47.9, "reaction_energy": -20.2, "error": 0.3}, {"product": "C=C1C=C1C.O", "barrier": 71.5, "reaction_energy": 23.0, "error": 0.3, "type": "loss of water"}, {"product": "CC1C=C1CO", "barrier": 82.3, "reaction_energy": 12.6, "error": 0.5, "type": "[1,3] shift of a group"}]}